Lowest calculated barriers found (gas phase, electronic energies; reactants and products apart; closed-shell steps only; machine-learned potential)

# C=C1[C@@H](Cl)C[C@@H](Br)[C@H]1S
* C=C1C=C[C@@H](Br)[C@H]1S.Cl, activation energy 2.25 ± 0.03 eV   reaction energy +0.53 ± 0.03 eV
* C[C@@]12S[C@@H]1[C@H](Br)C[C@@H]2Cl, activation energy 2.28 ± 0.03 eV   reaction energy -0.44 ± 0.03 eV
* Br.C=C1[C@H](S)C=C[C@@H]1Cl, activation energy 2.39 ± 0.03 eV   reaction energy +0.77 ± 0.03 eV
* C=C[C@@H](Cl)C[C@@H](Br)C=S, activation energy 2.40 ± 0.09 eV   reaction energy +0.79 ± 0.03 eV
* Br.C=C1C(S)=CCC1Cl, activation energy 2.58 ± 0.03 eV   reaction energy +0.54 ± 0.03 eV
* S[C@@H]1[C@H]2C[C@H](Cl)[C@@]12CBr, activation energy 2.99 ± 0.09 eV   reaction energy +1.09 ± 0.03 eV
* C=C1[C@H](S)C[C@H](Br)[C@@H]1Cl, activation energy 3.28 ± 0.03 eV   reaction energy +0.03 ± 0.03 eV


# C=C/C(=C\O)SN
* C/C=C(\C=O)SN, activation energy 1.13 ± 0.02 eV   reaction energy -0.31 ± 0.02 eV
* C=CC(=S)C=O.N, activation energy 1.92 ± 0.02 eV   reaction energy +0.11 ± 0.02 eV
* CC1/C(=C\O)S1=N, activation energy 2.06 ± 0.02 eV   reaction energy +1.87 ± 0.02 eV
* NSC1=CCC1O, activation energy 2.37 ± 0.02 eV   reaction energy +0.45 ± 0.02 eV
* C/C=C(/C=O)SN, activation energy 2.42 ± 0.02 eV   reaction energy -0.31 ± 0.02 eV
* C=CC(=S)C(N)O, activation energy 2.54 ± 0.09 eV   reaction energy -0.43 ± 0.02 eV


# C/C=C(\P)OC(C)(N)O
* CC(N)=O.CCC(=O)P, activation energy 0.82 ± 0.03 eV   reaction energy -0.70 ± 0.03 eV
* C/C=C(/O)P.CC(N)=O, activation energy 0.94 ± 0.03 eV   reaction energy -0.23 ± 0.03 eV
* CC(=N)O.CCC(=O)P, activation energy 1.16 ± 0.03 eV   reaction energy -0.24 ± 0.03 eV
* C/C=C(\P)OC(C)=O.N, activation energy 1.66 ± 0.03 eV   reaction energy -0.09 ± 0.03 eV
* C/C=C(\P)OC(C)=N.O, activation energy 2.22 ± 0.03 eV   reaction energy +0.31 ± 0.03 eV


# NC[C@H]1C[C@@H](N)C1
* C=C(CN)CCN, activation energy 3.15 ± 0.02 eV   reaction energy -0.08 ± 0.02 eV
* N.NCC1C=CC1, activation energy 3.16 ± 0.02 eV   reaction energy +0.91 ± 0.02 eV
* CC(CN)CC=N, activation energy 3.83 ± 0.02 eV   reaction energy -0.37 ± 0.02 eV
* N[C@@H]1CC[C@H](N)C1, activation energy 4.48 ± 0.02 eV   reaction energy -0.79 ± 0.02 eV


# N=CC(=N)C#CC=C=S
* N=CC1=C=C=CC(=S)N1, activation energy 2.61 ± 0.03 eV   reaction energy +0.29 ± 0.03 eV
* N=CC1=NC/1=C/C=C=S, activation energy 3.89 ± 0.03 eV   reaction energy +0.86 ± 0.03 eV


# C=C(C)C1=CC[C@@H](F)[C@H]1C
* CC1=C2[C@@H](C1)C[C@@H](F)[C@H]2C, activation energy 2.12 ± 0.03 eV   reaction energy +0.93 ± 0.03 eV


# C=CC1C=C1Cl.CC1C=CCO1
* C[C@@H]1C[C@H](C/C=C2C=C/2Cl)CO1, activation energy 1.72 ± 0.04 eV   reaction energy -0.91 ± 0.04 eV


# C[C@@]1(N)O[C@@H]1O.O=C=C(F)S
* C[C@@]1(N)O[C@@H]1O/C(O)=C(\F)S, activation energy 1.23 ± 0.03 eV   reaction energy -0.94 ± 0.03 eV
* C[C@@]1(N)O[C@@H]1OC(=O)[C@@H](F)S, activation energy 1.68 ± 0.03 eV   reaction energy -1.95 ± 0.03 eV


# C=C([O-])/C(CN)=[NH+]\C
* CNC1(CN)CC1=O, activation energy 0.72 ± 0.02 eV   reaction energy +0.24 ± 0.02 eV


# CC(N)CF.CC1NC1=C=O
* C[C@@H](CF)NC(=O)[C@H]1N[C@@H]1C, activation energy 1.00 ± 0.03 eV   reaction energy -2.70 ± 0.03 eV
* C[C@@H]1NC(=O)[C@H]1[C@](C)(N)CF, activation energy 1.31 ± 0.03 eV   reaction energy -3.11 ± 0.03 eV


# C=CC(=N)OC.NCSC=S
* COC1=CCC(SCN)SN1, activation energy 1.43 ± 0.03 eV   reaction energy -0.37 ± 0.03 eV
* COC(=N)C(C)NCSC=S, activation energy 2.61 ± 0.03 eV   reaction energy -0.58 ± 0.03 eV


# CN(O)C(C)(N)C=O
* C/C(N)=C/O.CN=O, activation energy 1.54 ± 0.03 eV   reaction energy +1.37 ± 0.02 eV
* C/N=C(\C)N.O=CO, activation energy 2.19 ± 0.03 eV   reaction energy -1.66 ± 0.02 eV
* CC(=[NH2+])N(C)C([O-])O, activation energy 2.33 ± 0.03 eV   reaction energy -1.42 ± 0.03 eV
* CC(=N)C=O.CNO, activation energy 2.36 ± 0.02 eV   reaction energy +0.85 ± 0.03 eV
* C[NH+](O)C(C)(N)[C-]=O, activation energy 2.47 ± 0.02 eV   reaction energy +2.30 ± 0.03 eV
* CN(O)[C@@]1(C)N[C@@H]1O, activation energy 2.74 ± 0.02 eV   reaction energy +0.89 ± 0.03 eV
* C=NC(C)(N)C=O.O, activation energy 2.76 ± 0.02 eV   reaction energy -0.86 ± 0.03 eV